Calculated start, saddle point and product (gas phase, no zero-point energy; ±0.7 kcal/mol)

CP(C)CC(=O)CC(O)S → C=C(O)CP(C)C.OC=S

Start (Å)
C 0.59 -2.46 1.21
O -0.65 -2.06 1.75
C 0.96 -1.40 0.17
C 0.93 -0.01 0.78
O 1.84 0.38 1.47
C -0.27 0.85 0.49
S 1.85 -2.75 2.47
P 0.05 2.00 -0.94
C -1.66 2.67 -1.08
C -0.00 0.81 -2.33
H 0.50 -3.42 0.71
H -0.79 -2.56 2.56
H 1.96 -1.60 -0.21
H 0.24 -1.47 -0.64
H -0.44 1.49 1.36
H -1.15 0.24 0.30
H 2.11 -1.46 2.72
H -2.40 1.87 -1.13
H -1.88 3.30 -0.23
H -1.73 3.27 -1.98
H -0.86 0.13 -2.27
H -0.07 1.37 -3.26
H 0.91 0.22 -2.37

Saddle point (Å), 33.2 kcal/mol above the start
C 0.31 -2.58 1.79
O -0.90 -2.07 2.15
C 0.77 -1.84 0.02
C 0.83 -0.50 0.38
O 1.81 -0.05 1.11
C -0.29 0.44 0.18
S 1.65 -2.37 2.83
P 0.19 1.98 -0.76
C -1.48 2.72 -0.82
C 0.26 1.27 -2.46
H 0.17 -3.55 1.32
H -0.73 -1.47 2.89
H 1.69 -2.39 -0.08
H -0.05 -2.14 -0.61
H -0.63 0.78 1.16
H -1.12 -0.06 -0.33
H 2.15 -0.82 1.69
H -2.23 2.03 -1.20
H -1.77 3.05 0.18
H -1.46 3.60 -1.46
H -0.63 0.69 -2.70
H 0.36 2.09 -3.17
H 1.14 0.64 -2.56

Product (Å), +10.4 kcal/mol from the start
C 0.41 -2.53 3.80
O -0.46 -1.65 3.36
C 0.96 -1.74 -0.79
C 0.43 -0.79 -0.02
O 0.86 -0.55 1.27
C -0.66 0.15 -0.41
S 1.91 -2.82 3.24
P -0.03 1.86 -0.76
C -1.64 2.62 -1.18
C 0.62 1.58 -2.45
H 0.00 -3.09 4.64
H -0.08 -1.15 2.60
H 1.76 -2.37 -0.44
H 0.58 -1.88 -1.79
H -1.38 0.23 0.40
H -1.18 -0.23 -1.29
H 1.57 -1.17 1.50
H -2.20 2.03 -1.91
H -2.25 2.73 -0.28
H -1.48 3.62 -1.59
H -0.13 1.13 -3.10
H 0.94 2.53 -2.88
H 1.49 0.93 -2.40

Changing bonds at start, saddle and product (Å; atoms numbered as listed): C1–C3 1.53, 1.97, 4.69; S7–H17 1.34, 1.99, 2.42; O5–H17 2.24, 1.02, 0.97